Loss of fluoride, calculated barrier and reaction energy (gas phase, no zero-point energy; products in contact; closed-shell steps only; from a machine-learned potential, ±0.5 kcal/mol)

(barrier, reaction energy; kcal/mol)
- CC([O-])C(F)(F)F → CC1OC1(F)F.[F-]: 35, 14
- CC([O-])C(F)F → C[C@@H]1O[C@@H]1F.[F-]: 26, 10
- CC([O-])CF → CC1CO1.[F-]: 18, 7
- CC([O-])C(F)F → C[C@@H]1O[C@H]1F.[F-]: 25, 7
- CC([O-])CF → C=C(C)O.[F-]: 57, -9
- CC([O-])CF → CC(C)=O.[F-]: 47, -28
- CC([O-])C(F)(F)F → CC(=O)C(F)F.[F-]: 63, -8